Lowest calculated barriers found (gas phase, no zero-point energy; products apart; closed-shell steps only)

Reactant: CP(C)c1ccon1
Product: CP(C)N=C=CC=O
Reaction energy: -10.0 ± 0.6 kcal/mol
Barrier: 36.6 ± 0.6 kcal/mol

Reactant: CP(C)c1ccon1
Product: CP(C)C1=NC1C=O
Reaction energy: 12.9 ± 0.6 kcal/mol
Barrier: 55.1 ± 2.1 kcal/mol

Reactant: CP(C)c1ccon1
Product: C=PC.c1cnoc1
Reaction energy: 32.2 ± 0.6 kcal/mol
Barrier: 95.5 ± 0.7 kcal/mol

Reactant: CP(C)c1ccon1
Product: CP1CN2OCC=C21
Reaction energy: 44.4 ± 0.6 kcal/mol
Barrier: 106.4 ± 0.6 kcal/mol

* * *

Reactant: O=C(O)Cc1ccon1
Product: C=C1C=CON1.O=C=O
Reaction energy: 23.8 ± 0.6 kcal/mol
Barrier: 36.3 ± 0.6 kcal/mol

Reactant: O=C(O)Cc1ccon1
Product: O=C(O)/C=C1\C=CON1
Reaction energy: 20.6 ± 0.6 kcal/mol
Barrier: 70.2 ± 0.6 kcal/mol

Reactant: O=C(O)Cc1ccon1
Product: OC(O)=Cc1ccon1
Reaction energy: 12.8 ± 0.6 kcal/mol
Barrier: 70.6 ± 0.6 kcal/mol

Reactant: O=C(O)Cc1ccon1
Product: O.O=C=Cc1ccon1
Reaction energy: 35.0 ± 0.6 kcal/mol
Barrier: 75.2 ± 0.6 kcal/mol

Reactant: O=C(O)Cc1ccon1
Product: Cc1ccon1.O=C=O
Reaction energy: -7.1 ± 0.6 kcal/mol
Barrier: 76.3 ± 0.6 kcal/mol

Reactant: O=C(O)Cc1ccon1
Product: O=C1CC2=NOCC2O1
Reaction energy: 24.6 ± 0.6 kcal/mol
Barrier: 88.5 ± 0.6 kcal/mol

* * *

Reactant: CC1=C(O)C(C)OC1
Product: C=C(C)[C@@]1(O)O[C@@H]1C
Reaction energy: 15.4 ± 0.3 kcal/mol
Barrier: 65.3 ± 0.4 kcal/mol

Reactant: CC1=C(O)C(C)OC1
Product: C=C/C(O)=C(/C)CO
Reaction energy: 10.0 ± 0.3 kcal/mol
Barrier: 68.1 ± 0.3 kcal/mol

Reactant: CC1=C(O)C(C)OC1
Product: C.Cc1cocc1O
Reaction energy: 7.1 ± 0.3 kcal/mol
Barrier: 76.2 ± 0.3 kcal/mol

Reactant: CC1=C(O)C(C)OC1
Product: CCOCC(C)=C=O
Reaction energy: 14.4 ± 0.3 kcal/mol
Barrier: 87.8 ± 0.3 kcal/mol

* * *

Reactant: OCSCC(O)=S
Product: O=C(S)CSCO
Reaction energy: -3.0 ± 0.5 kcal/mol
Barrier: 31.1 ± 0.5 kcal/mol

Reactant: OCSCC(O)=S
Product: OC1(S)CSCO1
Reaction energy: -0.8 ± 0.5 kcal/mol
Barrier: 38.4 ± 0.5 kcal/mol

Reactant: OCSCC(O)=S
Product: C=C(O)S.OC=S
Reaction energy: 20.9 ± 0.5 kcal/mol
Barrier: 44.6 ± 0.5 kcal/mol

Reactant: OCSCC(O)=S
Product: OCS/C=C(\O)S
Reaction energy: 10.1 ± 0.5 kcal/mol
Barrier: 52.9 ± 0.5 kcal/mol

Reactant: OCSCC(O)=S
Product: C=O.OC(=S)CS
Reaction energy: 17.7 ± 0.5 kcal/mol
Barrier: 53.4 ± 0.5 kcal/mol

Reactant: OCSCC(O)=S
Product: CSCO.O=C=S
Reaction energy: -11.6 ± 0.5 kcal/mol
Barrier: 77.5 ± 0.5 kcal/mol

* * *

Reactant: N#C[C@@]1(C[C@H]2N=CN2)CC[SiH2]1
Product: N#CC1(C/C=N/C=N)CC[SiH2]1
Reaction energy: -10.3 ± 0.8 kcal/mol
Barrier: 25.2 ± 0.8 kcal/mol

Reactant: N#C[C@@]1(C[C@H]2N=CN2)CC[SiH2]1
Product: N#CC1(C/C=N\C=N)CC[SiH2]1
Reaction energy: -7.5 ± 0.8 kcal/mol
Barrier: 29.1 ± 0.8 kcal/mol

Reactant: N#C[C@@]1(C[C@H]2N=CN2)CC[SiH2]1
Product: C#N.N#CC1(CC=N)CC[SiH2]1
Reaction energy: 1.7 ± 0.8 kcal/mol
Barrier: 51.3 ± 2.1 kcal/mol

* * *

Reactant: C/C(=N\S)C1=C(O)C1
Product: C/C(NS)=C1\CC1=O
Reaction energy: -7.6 ± 0.6 kcal/mol
Barrier: 17.3 ± 0.6 kcal/mol

Reactant: C/C(=N\S)C1=C(O)C1
Product: CC(=C=O)/C(C)=N/S
Reaction energy: -42.1 ± 0.6 kcal/mol
Barrier: 56.8 ± 0.6 kcal/mol

Reactant: C/C(=N\S)C1=C(O)C1
Product: C/C(=N\S)C1CC1=O
Reaction energy: -18.3 ± 0.6 kcal/mol
Barrier: 68.5 ± 0.6 kcal/mol